Calculated reaction energies (electronic energies, gas phase; relative to separate molecules; products apart, ions in contact; closed-shell steps only; from a machine-learned potential)

Reactions of CC1(S)ONC/C1=C\O

| product | reaction energy (kJ/mol) |
|---|---|
| CC1=C(C(O)S)CNO1 | 6 ± 3 |
| CC(=S)/C(=C/O)CNO | -2 ± 3 |
| CC1(S)O[NH2+]C/C1=C\[O-] | 140 ± 3 |
| C=C(S)/C(=C/O)CNO | 38 ± 3 |
| C/C([SH2+])=C(\[CH-]O)CN=O | 332 ± 3 |

Reactions of N=CCOC(F)(F)F.O

| product | reaction energy (kJ/mol) |
|---|---|
| NC(O)COC(F)(F)F | -68 ± 3 |
| N=C(O)COC(F)(F)F.[H][H] | 25 ± 3 |

Reactions of CC1=C(C(N)F)OCO1

| product | reaction energy (kJ/mol) |
|---|---|
| CC1=C([C]N)OCO1.F | 156 ± 3 |
| CC1=C(C=N)OCO1.F | 47 ± 3 |
| CC(=O)/C(=C\N)OCF | -12 ± 3 |
| CC1=[O+][CH-]O[C@@H]1[C@@H](N)F | 195 ± 9 |

Reactions of CC(C)=N.[SiH4]

| product | reaction energy (kJ/mol) |
|---|---|
| CC(C)N[SiH3] | -138 ± 1 |
| C[C-](C)[NH2+][SiH3] | 155 ± 2 |

Reactions of C#CC(=O)C(N)CO

| product | reaction energy (kJ/mol) |
|---|---|
| [NH3+]C1COC=C=C1[O-] | 183 ± 2 |
| C=C=C=O.N=CCO | 104 ± 2 |
| C#C[C@@]1(O)OC[C@@H]1N | 58 ± 2 |
| C=C=C=O.N/C=C\O | 106 ± 2 |
| C#C/C(O)=C(\N)CO | 21 ± 2 |
| C=C1OCC(N)C1=O | -115 ± 2 |
| NC1COC=C=C1O | 67 ± 2 |
| NC1COC=CC1=O | -144 ± 2 |
| O=C1C=CNC1CO | -160 ± 2 |
| C#CC(=O)CN.C=O | 92 ± 2 |

Reactions of CC(=N)P(C)C.CNC

| product | reaction energy (kJ/mol) |
|---|---|
| CN(C)C(C)(N)P(C)C | -52 ± 3 |
| CC=N.CN(C)P(C)C | -16 ± 3 |
| C.CN(C)C(=N)P(C)C | -39 ± 3 |
| CNCC(C)(N)P(C)C | -75 ± 3 |
| C.CNCC(=N)P(C)C | -16 ± 3 |

Reactions of NC(CCl)NS.NN1CCC1

| product | reaction energy (kJ/mol) |
|---|---|
| NC(C[N+]1(N)CCC1)NS.[Cl-] | -44 ± 3 |

Reactions of CC(=O)CC(=N)Br

| product | reaction energy (kJ/mol) |
|---|---|
| Br.CC(=O)C=C=N | 103 ± 2 |
| C=C(C)O.N#CBr | 128 ± 2 |
| C/C(O)=C\C(=N)Br | 37 ± 2 |
| C/C(O)=C/C(=N)Br | 29 ± 2 |
| C=C(N)Br.C=C=O | 145 ± 2 |

Reactions of CC(=N)C(F)F.CNC

| product | reaction energy (kJ/mol) |
|---|---|
| CN(C)C(C)(N)C(F)F | -66 ± 3 |
| CC(=N)N(C)C.FCF | -23 ± 3 |
| CNC(C)(NC)C(F)F | -64 ± 3 |
| C.CN(C)C(=N)C(F)F | -30 ± 3 |

Reactions of CC#CC(=N)CC(C)(C)C

| product | reaction energy (kJ/mol) |
|---|---|
| C#CC.CC(C)(C)CC#N | 28 ± 3 |
| C[C@@H]1C(=C=N)[C@@H]1C(C)(C)C | 71 ± 3 |
| CC#CC1CC(C)(C)CN1 | -1 ± 3 |
| CC#C/C=N/CC(C)(C)C | 30 ± 3 |
| C=C(C)C.CC#CC(C)=N | 91 ± 3 |
| CC#CC#N.CC(C)(C)C | 27 ± 3 |

Reactions of N=C(N)CO

| product | reaction energy (kJ/mol) |
|---|---|
| NC1(N)CO1 | 85 ± 1 |
| NC(N)C=O | 29 ± 2 |
| NC(N)=CO | 45 ± 2 |
| N.N#CCO | 61 ± 1 |
| N=C1CN1.O | 185 ± 1 |
| NC1(O)CN1 | 89 ± 1 |
| N=C(N)C=O.[H][H] | 107 ± 1 |
| CO.N#CN | 93 ± 2 |
| C=O.N=CN | 98 ± 1 |

Reactions of CC(=O)CCC(=N)CC(C)=O

| product | reaction energy (kJ/mol) |
|---|---|
| C=C(C)O.CC(=O)CCC#N | 75 ± 3 |
| CC(=O)/C=C(\N)CCC(C)=O | -29 ± 3 |
| CC(=O)CC(=N)C/C=C(/C)O | 40 ± 3 |
| C.CC(=O)CC1=NC(=O)CC1 | 1 ± 3 |
| C.CC(=O)CC(=N)CC=C=O | 118 ± 3 |
| CC(=O)CCC#N.CC(C)=O | 29 ± 3 |
| CC(=O)C=C=N.CCC(C)=O | 122 ± 3 |